Lowest calculated barriers found (gas phase, electronic energies; products apart; closed-shell steps only)

{
  "reactant": "CN(CF)COC(CO)CO",
  "reactions_ev": [
    {
      "product": "CN(C)CF.O=C(CO)CO",
      "reaction_energy": 0.07,
      "barrier": 2.58,
      "error": 0.03
    },
    {
      "product": "OCC(O)CO.[CH]N(C)CF",
      "reaction_energy": 2.19,
      "barrier": 2.64,
      "error": 0.03
    },
    {
      "product": "CN(CO)CF.O/C=C\\CO",
      "reaction_energy": 0.44,
      "barrier": 3.11,
      "error": 0.03
    },
    {
      "product": "C=O.CN(CF)C(CO)CO",
      "reaction_energy": 0.89,
      "barrier": 3.39,
      "error": 0.03,
      "type": "loss of formaldehyde"
    }
  ]
}

{
  "reactant": "CC/C(=C\\CO)SC",
  "reactions_ev": [
    {
      "product": "CCC1(SC)CCO1",
      "reaction_energy": 0.2,
      "barrier": 3.14,
      "error": 0.09
    }
  ]
}

{
  "reactant": "CC(C=O)C(=O)Cl",
  "reactions_ev": [
    {
      "product": "C[C@H]1C(=O)O[C@H]1Cl",
      "reaction_energy": 0.06,
      "barrier": 1.95,
      "error": 0.02
    },
    {
      "product": "CC(=C=O)C=O.Cl",
      "reaction_energy": 0.8,
      "barrier": 1.98,
      "error": 0.02,
      "type": "loss of hydrogen chloride"
    },
    {
      "product": "CC=C=O.Cl.[C-]#[O+]",
      "reaction_energy": 1.14,
      "barrier": 2.27,
      "error": 0.02
    },
    {
      "product": "C/C=C(\\Cl)OC=O",
      "reaction_energy": 0.47,
      "barrier": 2.31,
      "error": 0.02,
      "type": "[1,3] shift of a group"
    },
    {
      "product": "C/C(=C/O)C(=O)Cl",
      "reaction_energy": -0.2,
      "barrier": 2.73,
      "error": 0.02,
      "type": "[1,3] hydrogen shift"
    },
    {
      "product": "C/C(C=O)=C(/O)Cl",
      "reaction_energy": 0.48,
      "barrier": 2.81,
      "error": 0.02,
      "type": "[1,3] hydrogen shift"
    }
  ]
}